Isomers by computed energy, eV (gas phase, no zero-point energy; best shapes found; machine-learned potential, ±0.03 eV)

C/C=C1\OC=NC(C)SC1=O  0.00
C=CC(=O)C(=O)SC(C)N=C  0.33
C=C/N=C\O/C(=C\C)C(O)=S  0.76